Calculated reactions, lowest barriers found (electronic energies, gas phase; products apart; closed-shell steps only; ±0.7 kcal/mol)

product, barrier, reaction energy (kcal/mol)

C/C(=C/ON)N(C)C(C)C
C/N=C(\C)CON.C=CC	52.2	14.2  (loss of propene)